Calculated reaction energies (gas phase, no zero-point energy; products apart; closed-shell steps only)

From CCOC#CCNC
- C=C.CNCC=C=O: reaction energy -11.7 ± 0.6 kcal/mol  (loss of ethylene)
- C=C.CNCC#CO: reaction energy 18.9 ± 0.6 kcal/mol  (loss of ethylene)
- C#COCC.C=NC: reaction energy 20.2 ± 0.6 kcal/mol

---

From C/C=C(/S)CBr
- Br.C=CC(=C)S: reaction energy 19.2 ± 0.5 kcal/mol  (loss of hydrogen bromide)
- CCC(=S)CBr: reaction energy -2.0 ± 0.4 kcal/mol  ([1,3] hydrogen shift)
- C=C/C(S)=C\Br.[H][H]: reaction energy 36.3 ± 0.4 kcal/mol  (loss of hydrogen)
- C=CC(=S)CBr.[H][H]: reaction energy 33.3 ± 0.4 kcal/mol  (loss of hydrogen)

---

From [OH+]=C(Cc1ccc(C(F)(F)F)cc1)O[B-](F)(F)F
- O[C@@H]1C=C2C=CC(C(F)(F)F)=C[C@@H]2[O+]1[B-](F)(F)F: reaction energy 47.3 ± 1.3 kcal/mol